Substituent effects on [R]CCOC(C)=O ([1,3] hydrogen shift), calculated (gas phase, electronic energies; closed-shell steps only; lowest routes found)

R = oxiranyl: CC(=O)OCCC1CO1 → C=C(O)OCCC1CO1

barrier, reaction energy (kJ/mol)
- dihydroxyboryl  307 ± 3  119 ± 3
- trimethylsilyl  307 ± 3  114 ± 3
- dimethylphosphino  308 ± 3  120 ± 3
- isopropyl  308 ± 2  109 ± 2
- methyl  308 ± 1  108 ± 1
- H  308 ± 1  108 ± 1
- silyl  309 ± 2  109 ± 2
- cyclobutyl  309 ± 2  108 ± 2
- acetyl  309 ± 2  109 ± 2
- vinyl  309 ± 1  123 ± 1
- propynyl  309 ± 2  108 ± 2
- methoxy  309 ± 1  116 ± 1
- fluoromethyl  310 ± 2  116 ± 2
- amino  310 ± 2  109 ± 2
- ethynyl  310 ± 1  109 ± 1
- oxiranyl  310 ± 2  125 ± 2
- hydroxy  310 ± 1  110 ± 1
- methoxymethyl  311 ± 2  109 ± 2
- difluoromethyl  311 ± 3  113 ± 3
- bromo  311 ± 2  115 ± 2
- chloro  311 ± 2  111 ± 2
- methylthio  312 ± 2  115 ± 2
- fluoro  312 ± 2  110 ± 2
- chloromethyl  312 ± 2  115 ± 2
- hydroxymethyl  312 ± 1  112 ± 1
- isopropenyl  313 ± 2  112 ± 2
- 2-furyl  313 ± 2  110 ± 2
- formyl  313 ± 1  111 ± 1
- acetamido  313 ± 3  121 ± 3
- cyano  314 ± 2  112 ± 2
- methoxycarbonyl  314 ± 2  109 ± 2
- carbamoyl  315 ± 3  103 ± 3
- 2-oxopropyl  315 ± 2  123 ± 2
- trifluoromethoxy  316 ± 3  119 ± 3
- mercapto  318 ± 2  113 ± 2
- methylsulfonyl  318 ± 3  117 ± 3
- phenoxy  321 ± 2  110 ± 2